Computed activation energies (electronic energies, gas phase; relative to separate molecules; closed-shell steps only; machine-learned potential)

# F[C@@]12CO[C@@H](NN1)O2
- [NH-]/[NH+]=C(/F)COC=O: Ea = 35.9 ± 0.6 kcal/mol
- OCC1(F)[N-][NH+]=CO1: Ea = 46.5 ± 0.6 kcal/mol
- OCC1(F)NN=CO1: Ea = 49.9 ± 0.6 kcal/mol
- C1OC2NN=C1O2.F: Ea = 88.8 ± 0.6 kcal/mol  (loss of hydrogen fluoride)

# C/C(=C/F)CC=O
- C=C(C)C(F)C=O: Ea = 55.8 ± 0.5 kcal/mol  ([1,3] shift of a group)
- C=C1C[C@@H](O)[C@@H]1F: Ea = 64.9 ± 0.5 kcal/mol
- CC(=C/F)/C=C/O: Ea = 65.2 ± 0.5 kcal/mol  ([1,3] hydrogen shift)
- C[C@@H]1C=CO[C@H]1F: Ea = 70.5 ± 0.5 kcal/mol

# C=C(CCS)COC
- C=C(C)CCS.C=O: Ea = 48.6 ± 0.6 kcal/mol  (loss of formaldehyde)
- C=C(CO)CCSC: Ea = 74.2 ± 0.6 kcal/mol
- C=C(C)COC.C=S: Ea = 79.5 ± 0.6 kcal/mol

# C[C@@H]1[C@@H](C)[C@@](C)(NO)N1C
- C/C=C/C.C/N=C(/C)NO: Ea = 68.5 ± 2.1 kcal/mol  (retro-[2+2] cycloaddition)
- C/C=C(/C)NO.C/C=N\C: Ea = 69.4 ± 2.1 kcal/mol  (retro-[2+2] cycloaddition)
- C.C[C@@H]1[C@@H](C)/C(=N/O)N1C: Ea = 85.7 ± 0.7 kcal/mol  (loss of methane)

# CC1=C[C@@H](O[C@H](C)O)C(F)=C1
- CC1=C[C@H](F)C(O[C@H](C)O)=C1: Ea = 36.2 ± 0.8 kcal/mol  ([1,5] hydrogen shift)
- CC1=CC(O)C(F)=C1.CC=O: Ea = 45.8 ± 0.8 kcal/mol  (loss of acetaldehyde)
- CC1=C[C@](F)(O[C@H](C)O)C=C1: Ea = 49.6 ± 0.8 kcal/mol  ([1,5] shift of a group)
- CC1=C[C@]2(F)C[C@H](O)O[C@@H]2C1: Ea = 58.0 ± 0.8 kcal/mol
- CC1=CC(F)=C[C@@H]1O[C@H](C)O: Ea = 60.4 ± 0.9 kcal/mol  ([1,5] shift of a group)
- C.CC1=CC(OC=O)C(F)=C1: Ea = 88.8 ± 0.8 kcal/mol  (loss of methane)
- C=C1C[C@]2(F)[C@H](O[C@H](C)O)[C@H]12: Ea = 89.5 ± 0.9 kcal/mol

# OOOCS
- O=[OH+].OC[S-]: Ea = 40.7 ± 0.4 kcal/mol

# C1=CNCN=1.ClC(Br)=C1CC1
- Cl[C@@]1(Br)[C@@H]2NCN=C2C12CC2: Ea = -5.8 ± 0.8 kcal/mol  ([2+2] cycloaddition)
- Cl[C@@]1(Br)[C@H]2NCN=C2C12CC2: Ea = -5.6 ± 0.8 kcal/mol  ([2+2] cycloaddition)

# C#CC1=NC(=C)PC1=O
- C#CC1=NC2CP2C1=O: Ea = 53.4 ± 2.1 kcal/mol
- C#CC1=NC(C)=PC1=O: Ea = 55.7 ± 0.7 kcal/mol
- C#CC1=NC(=C)P=C1O: Ea = 59.4 ± 0.6 kcal/mol  ([1,3] hydrogen shift)
- C#CC1=NC(=C)P2OC12: Ea = 62.7 ± 2.1 kcal/mol
- C#CC1=[NH+]C(=C)P=C1[O-]: Ea = 74.9 ± 2.1 kcal/mol  (hydrogen shift)